Easiest computed reactions found for C#C/C=C/C#N, by partner (gas phase, electronic energies; relative to separate molecules; from a machine-learned potential, ±3 kJ/mol)

- nitrone → C#C[C@H]1CN(C)O[C@@H]1C#N (barrier 44 kJ/mol, reaction energy -105 kJ/mol)
- isoprene → C#C[C@H]1CC=C(C)C[C@@H]1C#N (barrier 82 kJ/mol, reaction energy -178 kJ/mol)
- 1,3-butadiene → C#C[C@H]1CC=CC[C@@H]1C#N (barrier 85 kJ/mol, reaction energy -174 kJ/mol)
- 1-methoxybutadiene → C#C[C@@H]1[C@H](OC)C=CC[C@H]1C#N (barrier 86 kJ/mol, reaction energy -150 kJ/mol)
- hydroxylamine → N#C/C=C/[C-]=C\[NH2+]O (barrier 114 kJ/mol, reaction energy 88 kJ/mol)
- furan → N#C[C@H]1C=C=C[C@H]2C=CO[C@H]21 (barrier 149 kJ/mol, reaction energy -3 kJ/mol)
- methanethiol → CSC=C=CCC#N (barrier 150 kJ/mol, reaction energy -100 kJ/mol)
- silane → C=C=CC([SiH3])C#N (barrier 161 kJ/mol, reaction energy -120 kJ/mol)
- ammonia → C=C=CC(N)C#N (barrier 196 kJ/mol, reaction energy -48 kJ/mol)